[3,3] sigmatropic shift: 6 computed examples (electronic energies, gas phase)

barrier, reaction energy in eV
C=COC(C=C)/C=C/C(C)C | CC(C)/C=C/C=C/CCC=O | 1.16 ± 0.02 | -0.96 ± 0.02
C=COC(/C=C/CF)CC(=O)O | O=CCC(/C=C/CC(=O)O)CF | 1.33 ± 0.04 | -0.71 ± 0.04
C=COC/C=C/C1CC1 | C=CC(CC=O)C1CC1 | 1.34 ± 0.02 | -0.66 ± 0.02
C=CCC(/C=C/C)OC=C | C=CC/C=C\C(C)CC=O | 1.39 ± 0.02 | -0.59 ± 0.02
C=COC(/C=C/CF)P(C)C | CP(C)/C=C/C(CF)CC=O | 1.45 ± 0.03 | -0.79 ± 0.03
C=COC(/C=C/C)C(=O)O | C/C=C/C=C(/O)OCC=O | 2.11 ± 0.02 | +0.69 ± 0.02